Easiest reactions found, calculated (gas phase, electronic energies; reactants and products apart; closed-shell steps only; machine-learned potential)

From Clc1[nH+][c-]co1
1. C#CNC(=O)Cl; activation energy 25 ± 2 kJ/mol; energy change -113 ± 2 kJ/mol
2. Clc1ncco1; activation energy 181 ± 2 kJ/mol; energy change -207 ± 2 kJ/mol
3. ClC1[C]N[C]O1; activation energy 403 ± 9 kJ/mol; energy change +119 ± 2 kJ/mol

From C[Si](C)(C)C1=CCCC1C(=O)O
1. C[Si](C)(C)C1=CCCC1.O=C=O; activation energy 196 ± 4 kJ/mol; energy change -13 ± 4 kJ/mol
2. C[Si](C)(C)OC(=O)C1C=CCC1; activation energy 264 ± 4 kJ/mol; energy change -94 ± 4 kJ/mol
3. C[Si](C)(C)C1C=C(C(=O)O)CC1; activation energy 283 ± 9 kJ/mol; energy change -2 ± 4 kJ/mol
4. C=C/C=C(\C=C(O)O)[Si](C)(C)C; activation energy 334 ± 4 kJ/mol; energy change +167 ± 4 kJ/mol
5. C/C=C\C(=C\C(=O)O)[Si](C)(C)C; activation energy 356 ± 4 kJ/mol; energy change +71 ± 4 kJ/mol

From BrC1=CCCC1
1. BrC1=CCC=C1.[H][H]; activation energy 274 ± 2 kJ/mol; energy change +135 ± 2 kJ/mol
2. C=CC1(Br)CC1; activation energy 316 ± 9 kJ/mol; energy change +103 ± 2 kJ/mol
3. BrC1C=CCC1; activation energy 352 ± 9 kJ/mol; energy change -9 ± 2 kJ/mol
4. BrCC1=CCC1; activation energy 404 ± 2 kJ/mol; energy change +96 ± 2 kJ/mol

From COC(=C=C=O)C(=O)Cl
1. CC(=C=O)C(=O)C(=O)Cl; activation energy 223 ± 3 kJ/mol; energy change -134 ± 3 kJ/mol
2. C=O.O=CC#CC(=O)Cl; activation energy 267 ± 3 kJ/mol; energy change +124 ± 3 kJ/mol

From CC(=O)/C(C)=C/C(O)CO
1. C/C(O)=C(\C)C1[C@@H](O)[C@@H]1O; activation energy 272 ± 2 kJ/mol; energy change +95 ± 2 kJ/mol
2. CC(=O)/C(C)=C/C=O.CO; activation energy 438 ± 2 kJ/mol; energy change +71 ± 2 kJ/mol

From C/C=C/C#CS.C=CSN1CS1
1. C/C=C/C(=C=S)C(C)SN1CS1; activation energy 57 ± 4 kJ/mol; energy change -167 ± 4 kJ/mol
2. C/C=C/C(=C=S)CCSN1CS1; activation energy 83 ± 4 kJ/mol; energy change -164 ± 4 kJ/mol
3. C[C@@H]1C=C=C(S)[C@H](SN2CS2)C1; activation energy 102 ± 4 kJ/mol; energy change -79 ± 4 kJ/mol
4. C=C[C@@H](C#CS)[C@H](C)SN1CS1; activation energy 158 ± 4 kJ/mol; energy change -81 ± 4 kJ/mol